Calculated reactions, lowest barriers found (electronic energies, gas phase; reactants and products apart; closed-shell steps only; from a machine-learned potential)

# C/C=C1\CC=C1N=O
1. C=CC(=C=CC)N=O; reaction energy 5.1 ± 0.6 kcal/mol; Ea = 40.5 ± 0.6 kcal/mol
2. C/C=C1C=CC\1=N/O; reaction energy -15.2 ± 0.6 kcal/mol; Ea = 78.5 ± 0.6 kcal/mol
3. C[C@H]1[C@H]2C[C@@]12C#[N+][O-]; reaction energy 9.5 ± 0.6 kcal/mol; Ea = 80.0 ± 0.6 kcal/mol
4. CCC1=CC=C1N=O; reaction energy 27.0 ± 2.1 kcal/mol; Ea = 81.4 ± 0.6 kcal/mol

# C=C(O)/C=N/C
1. C=C([O-])/C=[NH+]/C; reaction energy 19.4 ± 0.4 kcal/mol; Ea = 20.4 ± 0.4 kcal/mol
2. C/N=C/C(C)=O; reaction energy -4.7 ± 0.4 kcal/mol; Ea = 66.2 ± 0.4 kcal/mol
3. C=N/C=C(\C)O; reaction energy 4.7 ± 0.4 kcal/mol; Ea = 81.8 ± 0.4 kcal/mol

# C[C@H]1C[C@]1(Cl)CN(C)P
1. C=C(CN(C)P)C(C)Cl; reaction energy -8.3 ± 0.6 kcal/mol; Ea = 57.7 ± 2.1 kcal/mol
2. CC1C=C1CN(C)P.Cl; reaction energy 42.9 ± 0.6 kcal/mol; Ea = 73.0 ± 0.6 kcal/mol
3. C=CC(C)(Cl)CN(C)P; reaction energy -4.8 ± 0.6 kcal/mol; Ea = 78.7 ± 2.1 kcal/mol

# CCC(P)C(C)C
1. CCC.CCC=P; reaction energy 21.1 ± 0.5 kcal/mol; Ea = 82.9 ± 0.5 kcal/mol
2. C=CC.CCCP; reaction energy 22.7 ± 0.5 kcal/mol; Ea = 106.4 ± 0.5 kcal/mol

# CC1=NNCC1.[SiH3]CCCS
1. CC1(SCCC[SiH3])CCNN1; reaction energy -6.9 ± 0.8 kcal/mol; Ea = 38.5 ± 0.8 kcal/mol
2. C/C(CCN)=N\[SiH2]CCCS; reaction energy -40.2 ± 0.8 kcal/mol; Ea = 82.5 ± 2.1 kcal/mol

# C[C@]1(OCO)N[C@@H]1S
1. C=O.CC(=O)C(N)S; reaction energy -6.2 ± 0.6 kcal/mol; Ea = 29.8 ± 0.6 kcal/mol
2. CC(N)(C=S)OCO; reaction energy -11.7 ± 0.6 kcal/mol; Ea = 35.7 ± 0.6 kcal/mol
3. C=O.C[C@]1(O)N[C@@H]1S; reaction energy 16.5 ± 0.6 kcal/mol; Ea = 50.9 ± 0.6 kcal/mol
4. CC1(OCO)C=N1.S; reaction energy 27.6 ± 0.6 kcal/mol; Ea = 71.2 ± 0.6 kcal/mol
5. C=C1NC1S.OCO; reaction energy 32.0 ± 0.6 kcal/mol; Ea = 80.9 ± 0.6 kcal/mol